Lowest calculated barriers found (gas phase, no zero-point energy; closed-shell steps only; machine-learned potential)

BrC#CC1NO1

| product | reaction energy (kJ/mol) | barrier (kJ/mol) | kind |
|---|---|---|---|
| [O-]/[NH+]=C/C#CBr | -52 ± 2 | 172 ± 9 | ring opening |
| NC(=O)C#CBr | -295 ± 2 | 180 ± 9 |  |
| BrC1=[C-]C2O[NH+]12 | 274 ± 2 | 276 ± 2 | ring closure (ring of 4) |
| BrC1=C=CNO1 | -33 ± 2 | 279 ± 2 | [1,3] shift of a group |